Calculated relative energies of isomers, kcal/mol (gas phase, electronic energies; best shapes found; ±0.8 kcal/mol)

CC1=CC(Cl)(CC=O)OCC1 < CC1=CC(Cl)(/C=C\O)OCC1 < C/C(=C/C(Cl)=C/C=O)CCO < C[C@H]1CCO[C@@]2(Cl)[C@@H]1[C@H]2C=O < CC1=CCO[C@@]2(Cl)[C@@H](CO)[C@@H]12
0.0, 5.5, 17.8, 17.9, 23.5

O=CCCOBC1(O)CC1 < OC1=CC[BH-]1[O+]1CCC1O < O=CCCO[BH-]1CC=C1[OH2+]
0.0, 44.0, 59.8